Lowest calculated barriers found (gas phase, no zero-point energy)

# COC1=C(C)N=NC1(C)C
1. COC1(C)C(C)=NN=C1C; Ea = 40.6 ± 0.7 kcal/mol   ΔE -5.1 ± 0.7 kcal/mol
2. COC(C(C)=[N+]=[N-])=C(C)C; Ea = 43.2 ± 2.1 kcal/mol   ΔE 17.2 ± 0.7 kcal/mol
3. COc1c(C)nn(C)c1C; Ea = 46.4 ± 0.7 kcal/mol   ΔE -17.6 ± 0.7 kcal/mol
4. CO[C@H]1C(C)=NN2C[C@]12C; Ea = 80.0 ± 0.7 kcal/mol   ΔE 16.3 ± 0.7 kcal/mol